Calculated reactions, lowest barriers found (electronic energies, gas phase; ±2 kcal/mol)

Reactions of CN1OC2=CC1CC2

| product | barrier (kcal/mol) | reaction energy (kcal/mol) | kind |
|---|---|---|---|
| CN1[C@@H]2C(=O)CC[C@@H]21 | 6.3 | -103.9 | [1,3] shift of a group |